Calculated reaction energies (gas phase, electronic energies; products apart; closed-shell steps only; ±2 kJ/mol)

Start: N#CCC(N)C#N

| product | reaction energy (kJ/mol) | kind |
|---|---|---|
| C=C=N.N#CC=N | +200 |  |
| N.N#C/C=C\C#N | +68 | loss of ammonia |
| N#CCC=N.[C-]#[NH+] | +161 |  |
| N#CC1CC(=N)N1 | +61 |  |
| N#CC(N)C=C=N | +111 |  |
| CC#N.N#CC=N | +83 |  |


Start: CC(N)(C#N)C(F)F

| product | reaction energy (kJ/mol) | kind |
|---|---|---|
| CC([NH3+])(C#N)[C-](F)F | +295 | [1,3] hydrogen shift |
| C=C(C#N)C(F)F.N | +80 | loss of ammonia |


Start: N#CC(N)CC(F)F

| product | reaction energy (kJ/mol) | kind |
|---|---|---|
| F.N#CC(N)/C=C/F | +104 | loss of hydrogen fluoride |
| C=C(F)F.N=C=CN | +247 |  |
| CC(F)F.N#CC=N | +91 |  |


Start: CC(=O)OCC(N)C#N

| product | reaction energy (kJ/mol) | kind |
|---|---|---|
| C=C(N)C#N.CC(=O)O | +40 | loss of acetic acid |
| CC1(O)N=C=C(N)CO1 | +253 |  |
| CC(=O)O/C=C/C#N.N | +57 | loss of ammonia |
| C=C=O.N#CC(N)CO | +160 | loss of ketene |